Loss of water, calculated barrier and reaction energy (gas phase, no zero-point energy; products apart; closed-shell steps only)

barrier, reaction energy in kcal/mol
CC[C@@H]1C[C@@H]1NCO → C=N[C@H]1C[C@H]1CC.O: 54.8 ± 0.6, 10.9 ± 0.6
CC(C)[C@@H](C)N[C@H](O)S → CC(C)C(C)NC=S.O: 34.8 ± 0.6, -5.1 ± 0.6
CC(=C=C(C)C(C)(O)P)C=N → CC(=P)C(C)=C=C(C)C=N.O: 55.2 ± 0.8, 5.2 ± 0.8
C[C@@H](C(=O)OCF)[C@@H](O)S → CC(C=S)C(=O)OCF.O: 38.6 ± 0.7, 14.6 ± 0.7
CC(O)(N=S)NO → C/C(N=S)=[NH+]\[O-].O: 45.3 ± 2.1, 9.3 ± 2.1
CCC#CC(C)(O)OC → C=C(C#CCC)OC.O: 66.0 ± 0.4, 15.1 ± 0.4